Easiest reactions found, calculated (gas phase, electronic energies; relative to separate molecules; products apart, ions in contact; closed-shell steps only)

Reactant: S=CSSC#CC1=CCC1
Product: S=C=C(SC=S)C1=CCC1
Reaction energy: -52 ± 3 kJ/mol
Barrier: 60 ± 3 kJ/mol

Reactant: S=CSSC#CC1=CCC1
Product: S=C=CC1=CCC1.S=C=S
Reaction energy: -77 ± 3 kJ/mol
Barrier: 122 ± 3 kJ/mol

Reactant: S=CSSC#CC1=CCC1
Product: C=CC(=C)C#CSSC=S
Reaction energy: -37 ± 3 kJ/mol
Barrier: 147 ± 3 kJ/mol

Reactant: S=CSSC#CC1=CCC1
Product: S=CSSC=C=C1C=CC1
Reaction energy: -3 ± 3 kJ/mol
Barrier: 335 ± 3 kJ/mol

Reactant: C=C/C=C(\N)SC
Product: C/C=C\C(=N)SC
Reaction energy: -18 ± 2 kJ/mol
Barrier: 118 ± 2 kJ/mol

Reactant: C=C/C=C(\N)SC
Product: C=C/C=C(\[NH-])[SH+]C
Reaction energy: 220 ± 2 kJ/mol
Barrier: 257 ± 2 kJ/mol

Reactant: BC(=C=NC)CC
Product: BC#CNC.C=C
Reaction energy: 153 ± 2 kJ/mol
Barrier: 261 ± 2 kJ/mol

Reactant: BC(=C=NC)CC
Product: BC1(CC)N=C1C
Reaction energy: 62 ± 2 kJ/mol
Barrier: 277 ± 9 kJ/mol

Reactant: BC(=C=NC)CC
Product: BC#CN=C.CC
Reaction energy: 142 ± 2 kJ/mol
Barrier: 359 ± 9 kJ/mol

Reactant: N#CC1CN1.O=NC#CO
Product: N=C(C(=C=O)N=O)C1CN1
Reaction energy: -233 ± 3 kJ/mol
Barrier: 5 ± 3 kJ/mol

Reactant: N#CC1CN1.O=NC#CO
Product: N=C1C(N=O)=C([O-])[NH+]2CC12
Reaction energy: -267 ± 3 kJ/mol
Barrier: 22 ± 3 kJ/mol

Reactant: N#CC1CN1.O=NC#CO
Product: [O-]N=C=C(O)[N+]#CC1CN1
Reaction energy: -51 ± 3 kJ/mol
Barrier: 79 ± 3 kJ/mol

Reactant: N#CC1CN1.O=NC#CO
Product: N#C[C@@H]1N[C@@H]1[C@H](O)C#[N+][O-]
Reaction energy: -245 ± 3 kJ/mol
Barrier: 118 ± 3 kJ/mol

Reactant: N#CC1CN1.O=NC#CO
Product: O=N/C=C(\O)N=C=C1CN1
Reaction energy: -79 ± 3 kJ/mol
Barrier: 144 ± 3 kJ/mol

Reactant: BO[C@@H](Br)[C@@H]1C[C@@H]1C
Product: C[C@@H]1BO[C@@H](Br)CC1
Reaction energy: -141 ± 2 kJ/mol
Barrier: 239 ± 3 kJ/mol

Reactant: BO[C@@H](Br)[C@@H]1C[C@@H]1C
Product: BOC(Br)C(=C)CC
Reaction energy: -23 ± 2 kJ/mol
Barrier: 321 ± 9 kJ/mol

Reactant: BO[C@@H](Br)[C@@H]1C[C@@H]1C
Product: BO[C@H]1[C@@H](C)C[C@@H]1Br
Reaction energy: -25 ± 2 kJ/mol
Barrier: 356 ± 2 kJ/mol

Reactant: CN/C(O)=N/O.OC#COC=S
Product: CN/C(O)=[NH+]/[O-].O=C=COC=S
Reaction energy: -84 ± 4 kJ/mol
Barrier: -13 ± 4 kJ/mol

Reactant: CN/C(O)=N/O.OC#COC=S
Product: C/N=C(/O)N(O)C(S)OC#CO
Reaction energy: 2 ± 4 kJ/mol
Barrier: 120 ± 4 kJ/mol

Reactant: CSC1(F)CC(O)(O)SS1
Product: CSC(F)(CC(=O)O)[SH]=S
Reaction energy: 41 ± 3 kJ/mol
Barrier: 105 ± 3 kJ/mol

Reactant: CSC1(F)CC(O)(O)SS1
Product: CSC(F)(CC(=O)O)SS
Reaction energy: -37 ± 3 kJ/mol
Barrier: 119 ± 3 kJ/mol

Reactant: CSC1(F)CC(O)(O)SS1
Product: CSC1(F)CC(=O)SS1.O
Reaction energy: 2 ± 3 kJ/mol
Barrier: 181 ± 3 kJ/mol

Reactant: CSC1(F)CC(O)(O)SS1
Product: CSC1=CC(O)(O)SS1.F
Reaction energy: 42 ± 3 kJ/mol
Barrier: 206 ± 3 kJ/mol

Reactant: CSC1(F)CC(O)(O)SS1
Product: CC1(F)CC(O)(O)SSS1
Reaction energy: -64 ± 3 kJ/mol
Barrier: 289 ± 3 kJ/mol

Reactant: CO/C(Br)=C(/C)C1CC1
Product: CC(C)(C(=O)Br)C1CC1
Reaction energy: -129 ± 3 kJ/mol
Barrier: 296 ± 9 kJ/mol

Reactant: CO/C(Br)=C(/C)C1CC1
Product: C=C/C=C(/C)C(Br)OC
Reaction energy: -41 ± 3 kJ/mol
Barrier: 361 ± 9 kJ/mol

Reactant: C=NC(C)(N)NNCCN
Product: C=NC(C)=N.NCCNN
Reaction energy: 71 ± 3 kJ/mol
Barrier: 247 ± 3 kJ/mol

Reactant: CC(S)CC#N
Product: C=C=N.CC=S
Reaction energy: 205 ± 2 kJ/mol
Barrier: 238 ± 2 kJ/mol

Reactant: CC(S)CC#N
Product: CC1C[C]NS1
Reaction energy: 178 ± 2 kJ/mol
Barrier: 261 ± 2 kJ/mol

Reactant: CC(S)CC#N
Product: CC1CC(=N)S1
Reaction energy: 35 ± 2 kJ/mol
Barrier: 275 ± 2 kJ/mol

Reactant: CC(S)CC#N
Product: C/C=C/C#N.S
Reaction energy: 81 ± 2 kJ/mol
Barrier: 298 ± 2 kJ/mol

Reactant: CC(S)CC#N
Product: C=CCC#N.S
Reaction energy: 96 ± 2 kJ/mol
Barrier: 299 ± 2 kJ/mol

Reactant: CC(S)CC#N
Product: C=C=N.C=CS
Reaction energy: 217 ± 2 kJ/mol
Barrier: 305 ± 2 kJ/mol

Reactant: CC(S)CC#N
Product: C1=NC1.CC=S
Reaction energy: 290 ± 2 kJ/mol
Barrier: 376 ± 2 kJ/mol

Reactant: C=C1C2=C(N)CC1O2
Product: C=C1[C@@H]2C[C@@]1(N)[C]O2
Reaction energy: -48 ± 2 kJ/mol
Barrier: 37 ± 2 kJ/mol

Reactant: C=C1C2=C(N)CC1O2
Product: C=C1[C@@H]2O[C@H]1CC2=N
Reaction energy: -223 ± 2 kJ/mol
Barrier: 103 ± 2 kJ/mol

Reactant: C=C1C2=C(N)CC1O2
Product: C=C1C(=O)[C@@]2(N)C[C@@H]12
Reaction energy: -268 ± 2 kJ/mol
Barrier: 120 ± 2 kJ/mol

Reactant: C=C1C2=C(N)CC1O2
Product: N[C@@]12C[C@H]3O[C][C@@]31C2
Reaction energy: 21 ± 2 kJ/mol
Barrier: 147 ± 2 kJ/mol

Reactant: C/N=N\N1CNC=C1C
Product: CC1=NC[NH+]=C1.CN=[N-]
Reaction energy: 32 ± 9 kJ/mol
Barrier: 48 ± 9 kJ/mol

Reactant: C/N=N\N1CNC=C1C
Product: C=C=CNC/N=N/NC
Reaction energy: 75 ± 3 kJ/mol
Barrier: 260 ± 3 kJ/mol